Calculated reactions (electronic energies, gas phase; relative to separate molecules; closed-shell steps only)

{
 "reactant": "CS/C=C\\N(C)C.O=P(O)(O)O",
 "reactions_kj_mol": [
  {
   "product": "CSCC=[N+](C)C.O=P([O-])(O)O",
   "barrier": 3,
   "error": 4,
   "type": "hydrogen transfer between molecules"
  }
 ]
}

{
 "reactant": "C=CN(C)C.COC=C=O",
 "reactions_kj_mol": [
  {
   "product": "CO[C@H]1C(=O)C[C@H]1N(C)C",
   "barrier": 7,
   "error": 3,
   "type": "[2+2] cycloaddition"
  },
  {
   "product": "COC#COC(C)N(C)C",
   "barrier": 130,
   "error": 3,
   "type": "addition"
  }
 ]
}

{
 "reactant": "CN(C)/C=C/S(C)(=O)=O.O",
 "reactions_kj_mol": [
  {
   "product": "CN(C)C(O)C=S(C)(=O)O",
   "barrier": 178,
   "error": 3,
   "type": "addition"
  },
  {
   "product": "CN(C)/C=C/S(C)(=O)(O)O",
   "barrier": 268,
   "error": 3,
   "type": "addition"
  },
  {
   "product": "CN(C)CC(O)S(C)(=O)=O",
   "barrier": 316,
   "error": 3,
   "type": "addition"
  }
 ]
}

{
 "reactant": "C#N.CN(C)/C=C/S",
 "reactions_kj_mol": [
  {
   "product": "CN(C)C(C=N)C=S",
   "barrier": 107,
   "error": 2,
   "type": "addition"
  },
  {
   "product": "C=NC(C=S)N(C)C",
   "barrier": 113,
   "error": 2,
   "type": "addition"
  }
 ]
}

{
 "reactant": "C=C1C2SCN12.CC1=NCC=N1",
 "reactions_kj_mol": [
  {
   "product": "C=C1N=CCN1[C@]1(C)[C@H]2SCN21",
   "barrier": 174,
   "error": 4,
   "type": "addition"
  },
  {
   "product": "C=C1[C@H]2SCN2[C@@H]2CN1C(C)=N2",
   "barrier": 245,
   "error": 9
  },
  {
   "product": "C=C1[C@H]2S[C@@H]([C@@H]3CNC(C)=N3)N12",
   "barrier": 259,
   "error": 4,
   "type": "addition"
  }
 ]
}

{
 "reactant": "O=C(F)/C(Cl)=C1\\C2=CC21",
 "reactions_kj_mol": [
  {
   "product": "O=C(F)C(Cl)=C=C1C=C1",
   "barrier": 138,
   "error": 3,
   "type": "ring opening"
  },
  {
   "product": "FC1=C(Cl)C2=C3[C@H]2[C@@H]3O1",
   "barrier": 244,
   "error": 3,
   "type": "ring closure (ring of 6)"
  }
 ]
}

{
 "reactant": "CC1=C2CCC2OC1=O",
 "reactions_kj_mol": [
  {
   "product": "CC(=C=O)C1CCC1=O",
   "barrier": 248,
   "error": 2
  },
  {
   "product": "CC(=C=O)[C@]12CC[C@H]1O2",
   "barrier": 279,
   "error": 2,
   "type": "[1,3] shift of a group"
  },
  {
   "product": "C=C.CC1=C=COC1=O",
   "barrier": 315,
   "error": 8,
   "type": "retro-[2+2] cycloaddition"
  },
  {
   "product": "C[C@]12C(=O)O[C@@H]3C[C@H]1[C@@H]32",
   "barrier": 320,
   "error": 2
  },
  {
   "product": "CC(=C=O)C1=CCC1O",
   "barrier": 411,
   "error": 2
  },
  {
   "product": "CC1=C(O)OC2CC=C12",
   "barrier": 445,
   "error": 2,
   "type": "[1,5] hydrogen shift"
  },
  {
   "product": "CC1=C(O)OC2=C1CC2",
   "barrier": 461,
   "error": 2,
   "type": "[1,5] hydrogen shift"
  }
 ]
}

{
 "reactant": "S/C=N\\C=C\\Cl",
 "reactions_kj_mol": [
  {
   "product": "S=C/N=C\\CCl",
   "barrier": 113,
   "error": 2,
   "type": "[1,5] hydrogen shift"
  }
 ]
}

{
 "reactant": "C=CN(C)C.CCO",
 "reactions_kj_mol": [
  {
   "product": "CCOC(C)N(C)C",
   "barrier": 148,
   "error": 2,
   "type": "addition"
  },
  {
   "product": "C=COCC.CNC",
   "barrier": 201,
   "error": 2
  },
  {
   "product": "CCOCCN(C)C",
   "barrier": 272,
   "error": 2,
   "type": "addition"
  },
  {
   "product": "C=CCCO.CNC",
   "barrier": 315,
   "error": 2
  },
  {
   "product": "CC/C=C\\N(C)C.O",
   "barrier": 433,
   "error": 2
  }
 ]
}

{
 "reactant": "CN(C)/C=C\\CC#N.CNC",
 "reactions_kj_mol": [
  {
   "product": "CN(C)CC(CC#N)N(C)C",
   "barrier": 188,
   "error": 3,
   "type": "addition"
  },
  {
   "product": "CN(C)/C=C\\CC(=N)N(C)C",
   "barrier": 199,
   "error": 3,
   "type": "addition"
  },
  {
   "product": "CN(C)/C=C\\C[C]NN(C)C",
   "barrier": 379,
   "error": 3,
   "type": "addition"
  },
  {
   "product": "CNCC(CC#N)CN(C)C",
   "barrier": 392,
   "error": 3,
   "type": "addition"
  }
 ]
}

{
 "reactant": "C=CC=C=O.CN=[N+]=[N-]",
 "reactions_kj_mol": [
  {
   "product": "CN1N=NCC1C=C=O",
   "barrier": 83,
   "error": 3,
   "type": "[3+2] cycloaddition"
  },
  {
   "product": "CN1CC(C=C=O)N=N1",
   "barrier": 89,
   "error": 3,
   "type": "[3+2] cycloaddition"
  },
  {
   "product": "C=CC1N=NN(C)C1=O",
   "barrier": 93,
   "error": 3,
   "type": "[3+2] cycloaddition"
  },
  {
   "product": "CN1C(=O)C=CC[N+]1=[N-]",
   "barrier": 112,
   "error": 3,
   "type": "[4+2] cycloaddition"
  }
 ]
}

{
 "reactant": "C=CC=C.COCC=C=O",
 "reactions_kj_mol": [
  {
   "product": "C=C[C@H]1CC(=O)[C@H]1COC",
   "barrier": 85,
   "error": 2,
   "type": "[2+2] cycloaddition"
  },
  {
   "product": "C=CCCOC#CCOC",
   "barrier": 219,
   "error": 2,
   "type": "addition"
  },
  {
   "product": "C=CC(C)C(=C=O)COC",
   "barrier": 264,
   "error": 9,
   "type": "addition"
  }
 ]
}